Calculated barriers (gas phase, no zero-point energy; relative to separate molecules)

CS[CH2:1][O:2][CH2:3]C#[C:4]N → CS[CH:1]=[O:2].N[CH:4]=C=[CH2:3] (fragmentation): broken C1–H5, O2–C3; formed C4–H5; Ea = 47.4 ± 0.6 kcal/mol

CSC[O:1][CH2:2]C#C[NH2:3] → C(=C=[NH:3])=[CH2:2].CSC[OH:1] (fragmentation): broken O1–C2, N3–H4; formed O1–H4; Ea = 63.3 ± 0.6 kcal/mol

CSC[O:1][CH2:2]C#[C:3]N → CSC[O:1][C:3](N)=C=[CH2:2] ([1,3] shift of a group): broken O1–C2; formed O1–C3; Ea = 63.9 ± 0.6 kcal/mol

CSCOC[C:1]#C[NH2:2] → CSCOC[CH:1]=C=[NH:2] (rearrangement): broken N2–H3; formed C1–H3; Ea = 76.1 ± 0.6 kcal/mol

NC#CC[O:4][CH2:3][S:2][CH3:1] → NC#CC[O:4][CH3:1].[S:2]=[CH2:3] (fragmentation): broken C1–S2, C3–O4; formed C1–O4; Ea = 79.0 ± 0.6 kcal/mol

C1=[N:1][O:2][SiH2]C=C2CO[C:3]=12 → C(#[N:1])[C:3]12OCC1=C[SiH2][O:2]2 ([1,3] shift of a group): broken N1–O2; formed O2–C3; Ea = 1.6 ± 0.6 kcal/mol

CC1(C#N)CC([CH3:2])=C1C(Cl)=[CH2:1] → CC1(C#N)CC(=[CH2:2])/C1=C(/Cl)[CH3:1] ([1,5] hydrogen shift): broken C2–H3; formed C1–H3; Ea = 43.0 ± 0.8 kcal/mol

CC1=[C:2](C(Cl)=[CH2:1])[C:3](C)(C#[N:4])C1 → CC1=[C:2]=C(Cl)[CH2:1][N:4]=C=[C:3](C)C1 ([3,3] sigmatropic shift): broken C2–C3; formed C1–N4; Ea = 54.3 ± 0.8 kcal/mol

C=C(Cl)[C:1]1=[C:2](C)CC1(C#N)[CH3:3] → C=C(Cl)[C@@:1]12[C@@](C#N)(C[C@H:2]1C)[CH2:3]2 (rearrangement): broken C3–H4; formed C1–C3, C2–H4; Ea = 82.8 ± 2.1 kcal/mol

C/C=[CH:2]/[N+]#[C-:1].Cl/[CH:3]=[C:4]1\C[SiH2]1 → C/C=[C-:2]/[N+]#[C:1][C@H:3](Cl)[C@H:4]1C[SiH2]1 (addition): broken C2–H5; formed C1–C3, H5–C4; Ea = 41.2 ± 0.7 kcal/mol